Addition, calculated barrier and reaction energy (electronic energies, gas phase; relative to separate molecules; closed-shell steps only)

(barrier, reaction energy; kJ/mol)
C=C/C=C/OC(C)=O.C=CC=C → C=C=CCC(C)/C=C/OC(C)=O: 214 ± 2, -32 ± 2
C/C=C/C(C)C.CS → CC(C)CC(C)CS: 361 ± 2, -96 ± 2
C#CC/C=C\C=C.C=CO → C=C/C=C\C/C=C/CC=O: 127 ± 2, -187 ± 2
C=C/C=C\C1CO1.CO → COCC/C=C\C1CO1: 219 ± 2, -59 ± 2
C=C/C=C/CO.C=CO → C=CC(CC=O)CCO: 126 ± 2, -113 ± 2
C=C(C)S.O=CO → C=C(C)SC(O)O: 150 ± 2, 11 ± 2
C/C=C\NC(C)=O.CS → C/C=C\NC(C)(O)SC: 145 ± 3, 23 ± 3
BC.C#C/C=C/C=C → C#CC/C=C\CBC: 87 ± 2, -116 ± 2
Br.C=C(C)C(=O)OC → COC(=O)C(C)(C)Br: 142 ± 3, -79 ± 2
C=C/C=C\S.O → OCC/C=C\S: 258 ± 2, -33 ± 2
C/C=C/OC(F)(F)F.c1c[nH]cn1 → C=C[C@@H](OC(F)(F)F)[C@@H]1CN=CN1: 189 ± 4, -11 ± 4
C#N.C=C/C=C/[Si](C)(C)C → C=C=CC(C=N)[Si](C)(C)C: 200 ± 3, 19 ± 3
C=C(C)S.CNC → CN(C)C(C)(C)S: 195 ± 2, -88 ± 2
C/C=C/OC(F)(F)F.c1c[nH]cn1 → C[C@@H](COC(F)(F)F)[C@H]1C=NC=N1: 222 ± 4, -40 ± 4
C=C/C=C\[SiH3].S → C=CCC([SiH3])S: 211 ± 2, -66 ± 2
C=C/C=C/C1CC1.C=P → CPCC=C=CC1CC1: 109 ± 3, -61 ± 3
C=C(C)/C=C\C.C=P(C)(C)C → C=C(/C=C\C)CP(C)(C)(C)C: 119 ± 3, 19 ± 3
Br.C=C(C)Br → CC(Br)CBr: 178 ± 1, -90 ± 2
C=C(C)c1ccco1.O → C=C(C)C1(O)C=CCO1: 259 ± 2, 23 ± 2
C=C(C)OC(F)(F)F.NN → CC(C)(NN)OC(F)(F)F: 207 ± 3, -113 ± 3
C#CC/C=C/C.O → C#CCCC(C)O: 236 ± 1, -60 ± 1
C=C/C=C/[SiH3].CS → CC(/C=C/[SiH3])CS: 224 ± 9, -89 ± 2
C=C/C=C/NC(C)=O.P → C=CCC(P)NC(C)=O: 199 ± 3, -69 ± 3
CC#C/C=C/C.c1cc[nH]c1 → CCC=C=C(C)c1cc[nH]c1: 233 ± 3, -100 ± 3
C/C=C/SC.O=CO → CCC(OC=O)SC: 127 ± 2, -58 ± 2